Computed reactant, transition state and product (electronic energies, gas phase; ±0.6 kcal/mol)

CCCCNC(=O)O → CCCCN=C(O)O ([1,3] hydrogen shift)

Reactant (Å):
C 0.537 1.395 2.507
C -0.263 1.289 1.218
C -0.075 -0.053 0.527
C -0.916 -0.161 -0.737
N -0.718 -1.398 -1.468
C 0.312 -1.651 -2.303
O 0.553 -2.720 -2.818
O 1.064 -0.543 -2.524
H 1.599 1.232 2.321
H 0.424 2.376 2.967
H 0.210 0.647 3.230
H -1.324 1.445 1.430
H 0.034 2.086 0.533
H -0.340 -0.865 1.209
H 0.975 -0.188 0.262
H -1.976 -0.096 -0.487
H -0.692 0.668 -1.405
H -1.241 -2.217 -1.212
H 1.743 -0.830 -3.144

Transition state (Å), 51 kcal/mol above it:
C 0.314 1.332 2.773
C -0.311 1.301 1.386
C -0.031 -0.003 0.655
C -0.673 -0.040 -0.723
N -0.432 -1.294 -1.401
C 0.267 -1.475 -2.476
O 0.293 -2.730 -2.766
O 0.877 -0.547 -3.197
H 1.395 1.210 2.714
H 0.110 2.273 3.283
H -0.077 0.525 3.393
H -1.392 1.445 1.467
H 0.067 2.137 0.793
H -0.404 -0.846 1.241
H 1.047 -0.146 0.549
H -1.751 0.108 -0.627
H -0.286 0.776 -1.340
H -0.414 -2.613 -1.683
H 1.306 -0.995 -3.934

Product (Å), at 19 kcal/mol:
C 0.388 1.505 2.695
C -0.275 1.407 1.330
C -0.073 0.044 0.683
C -0.727 -0.052 -0.685
N -0.584 -1.394 -1.228
C 0.129 -1.565 -2.245
O 0.321 -2.783 -2.796
O 0.795 -0.620 -2.935
H 1.462 1.334 2.616
H 0.239 2.486 3.144
H -0.016 0.758 3.378
H -1.346 1.605 1.424
H 0.124 2.182 0.671
H -0.484 -0.739 1.325
H 0.996 -0.162 0.583
H -1.795 0.149 -0.584
H -0.310 0.708 -1.350
H -0.181 -3.397 -2.248
H 1.238 -1.050 -3.672

Bond lengths, start to saddle to product (Å; atoms in order): N5-H18 1.00, 1.35, 2.28; O7-H18 2.46, 1.30, 0.96